Isomers by computed energy, kJ/mol (gas phase, electronic energies; best shapes found; machine-learned potential, ±3 kJ/mol)

CC/C=C(\C=C/[SiH3])CC < CCC1=C[C@@H]([SiH3])[C@@H]1CC < CC=C=CC([SiH3])CCC
0, 25, 56

---

C=C(NCO)C(=O)CC < CCC(=O)C1COCN1 < C=C1NCOC1(O)CC < C=C(NCO)/C(O)=C/C
0, 2, 17, 50